Computed reactions and their energies (gas phase, electronic energies; relative to the pair in contact; products in contact)

O=[N+:3]([O-])[O:2][CH3:1].[NH2-:4]>>O=[N:3][O-].[CH2:1]=[O:2].[NH3:4]
broken C1–H5, O2–N3; formed H5–N4
reaction energy -74.8 ± 0.5 kcal/mol

O=[N+]([O-])[O:2][CH3:1].[NH2-:3]>>[CH3:1][NH2:3].[O-][N+]([O-])=[O:2]
broken C1–O2; formed C1–N3
reaction energy -68.0 ± 0.4 kcal/mol

C[O:1][N+:2](=O)[O-].[NH2-:3]>>C[OH:1].[O-][N+:2]([O-])=[NH:3]
broken O1–N2, N3–H4; formed O1–H4, N2–N3
reaction energy -68.2 ± 0.4 kcal/mol

---

CC(=O)[CH2:1]CO[N+](=O)[O-].[N-]=[N+]=[N-:2]>>C/C([O-])=[CH:1]/CO[N+](=O)[O-].[N-]=[N+]=[NH:2]
broken C1–H3; formed H3–N2
reaction energy 14.6 ± 0.8 kcal/mol

O=C(CCO[N+](=O)[O-])[CH3:1].[N-]=[N+]=[N-:2]>>O=[N+]([O-])OCCC([O-])=[CH2:1].[N-]=[N+]=[NH:2]
broken C1–H3; formed H3–N2
reaction energy 20.2 ± 0.8 kcal/mol

C[C:1](CCO[N+](=O)[O-])=[O:2].[N+](=[N-:3])=[N-:4]>>C[C:1]1(CCON([O-])[O-])[O:2][N:4]=[N+]=[N:3]1
formed C1–N3, O2–N4
reaction energy 27.6 ± 0.9 kcal/mol

---

CO[CH2:1][O:2][N+](=O)[O-].[Br-:3]>>CO[CH2:1][Br:3].[O-][N+]([O-])=[O:2]
broken C1–O2; formed C1–Br3
reaction energy 3.0 ± 0.6 kcal/mol

CO[CH2:1][O:2][N+:3](=O)[O-].[Br-:4]>>CO[CH:1]=[O:2].O=[N:3][O-].[BrH:4]
broken C1–H5, O2–N3; formed H5–Br4
reaction energy -24.5 ± 0.6 kcal/mol

---

O=[N+:3]([O:2][CH2:1]C(F)(F)F)[O-:4].[Cl-]>>FC(F)(F)[CH:1]=[O:2].O=[N:3][OH:4].[Cl-]
broken C1–H5, O2–N3; formed O4–H5
reaction energy -35.3 ± 0.7 kcal/mol

O=[N+:3]([O-])[O:2][CH2:1]C(F)(F)F.[Cl-]>>FC(F)(F)[CH:1]=[O:2].O=[NH+:3][O-].[Cl-]
broken C1–H4, O2–N3; formed N3–H4
reaction energy -27.3 ± 0.7 kcal/mol

[Cl-:3].[O-][N+:1](OCC(F)(F)F)=[O:2]>>O=[N:1]OCC(F)(F)F.[O-:2][Cl:3]
broken N1–O2; formed O2–Cl3
reaction energy 37.1 ± 0.7 kcal/mol

O=[N+]([O-])OC[C:1](F)(F)[F:2].[Cl-:3]>>O=[N+]([O-])OC[C:1](F)(F)[Cl:3].[F-:2]
broken C1–F2; formed C1–Cl3
reaction energy 33.0 ± 0.7 kcal/mol

O=[N+]([O-])[O:2][CH2:1]C(F)(F)F.[Cl-:3]>>FC(F)(F)[CH2:1][Cl:3].[O-][N+]([O-])=[O:2]
broken C1–O2; formed C1–Cl3
reaction energy -7.0 ± 0.7 kcal/mol

O=[N+:3]([O-])[O:2][CH2:1][C:4](F)(F)F.[Cl-:5]>>F[C:4](F)(F)[Cl:5].O=[N:3][O-].[CH2:1]=[O:2]
broken C1–C4, O2–N3; formed C4–Cl5
reaction energy 10.0 ± 0.8 kcal/mol

---

C=CC[O:1][N+:2](=O)[O-].N#C[CH2-:3]>>C=CC[OH:1].N#C[CH:3]=[N+:2]([O-])[O-]
broken O1–N2, C3–H4; formed O1–H4, N2–C3
reaction energy -56.8 ± 0.7 kcal/mol

---

NC[CH2:1][O:2][N+](=O)[O-].[O-]P(O)(O)=[O:3]>>NC[CH2:1][O:3]P(=O)(O)O.[O-][N+]([O-])=[O:2]
broken C1–O2; formed C1–O3
reaction energy -11.2 ± 0.8 kcal/mol

NC[CH2:1][O:2][N+:3]([O-])=[O:4].[O-]P(O)(=[O:5])[OH:6]>>NC[CH:1]=[O:2].O=P(O)([OH:5])[O-:6].O=[N:3][OH:4]
broken C1–H7, O2–N3, O6–H8; formed O4–H8, H7–O5
reaction energy -37.2 ± 0.8 kcal/mol

---

CO[CH2:1][O:2][N+](=O)[O-].[F-:3]>>CO[CH2:1][F:3].[O-][N+]([O-])=[O:2]
broken C1–O2; formed C1–F3
reaction energy -29.2 ± 0.6 kcal/mol

CO[CH2:1][O:2][N+:3](=O)[O-].[F-:4]>>CO[CH:1]=[O:2].O=[N:3][O-].[FH:4]
broken C1–H5, O2–N3; formed H5–F4
reaction energy -74.3 ± 0.6 kcal/mol

CO[CH2:1][O:2][N+](=O)[O-].[F-:3]>>CO[CH:1].[FH:3].[O-][N+]([O-])=[O:2]
broken C1–O2, C1–H4; formed H4–F3
reaction energy 14.4 ± 0.6 kcal/mol

---

C[O:1][N+:2](=O)[O-].[O-:3][OH:4]>>C[OH:1].O=[N+:2]([O-])[O:3][O-:4]
broken O1–N2, O4–H5; formed O1–H5, N2–O3
reaction energy -30.3 ± 0.5 kcal/mol

O=[N+]([O-])[O:2][CH3:1].O[O-:3]>>O[O:3][CH3:1].[O-][N+]([O-])=[O:2]
broken C1–O2; formed C1–O3
reaction energy -49.1 ± 0.5 kcal/mol

O=[N+:3]([O-])[O:2][CH3:1].O[O-:4]>>O=[N+:3]([O-])[CH2:1][O-:2].O[OH:4]
broken C1–H5, O2–N3; formed C1–N3, H5–O4
reaction energy -59.5 ± 0.5 kcal/mol